Easiest reactions found, calculated (gas phase, electronic energies; products apart; machine-learned potential, ±2 kJ/mol)

C=C(N=N)C1=CCC1

| product | reaction energy (kJ/mol) | barrier (kJ/mol) |
|---|---|---|
| C=C=C1CCC1.N#N | -168 | 91 |
| C=CC(=C)C(=C)N=N | -26 | 150 |
| [NH-][N+]#CCC1=CCC1 | 75 | 248 |